[R]CCl with bromide (substitution at carbon): computed barriers for 22 substituents R (electronic energies, gas phase; relative to the pair in contact; lowest routes found)

R = carboxy: O=C(O)CCl.[Br-] → O=C(O)CBr.[Cl-]

barrier, kcal/mol
O=C(O)CCl.[Br-] → O=C(O)CBr.[Cl-]: 12.9 ± 0.5
ClCc1ccc(Cl)cc1.[Br-] → Clc1ccc(CBr)cc1.[Cl-]: 13.3 ± 0.7
NCCl.[Br-] → NCBr.[Cl-]: 13.6 ± 0.3
COc1ccc(CCl)cc1.[Br-] → COc1ccc(CBr)cc1.[Cl-]: 13.8 ± 0.8
COC(=O)CCl.[Br-] → COC(=O)CBr.[Cl-]: 13.8 ± 0.5
CC(=O)CCl.[Br-] → CC(=O)CBr.[Cl-]: 14.2 ± 0.5
ClCc1cccs1.[Br-] → BrCc1cccs1.[Cl-]: 14.8 ± 0.6
CCl.[Br-] → CBr.[Cl-]: 15.3 ± 0.2
OCCCl.[Br-] → OCCBr.[Cl-]: 15.5 ± 0.3
Nc1ccc(CCl)cc1.[Br-] → Nc1ccc(CBr)cc1.[Cl-]: 17.2 ± 0.7
FC(F)CCl.[Br-] → FC(F)CBr.[Cl-]: 17.7 ± 0.4
CC(=O)OCCl.[Br-] → CC(=O)OCBr.[Cl-]: 18.5 ± 0.5
FCCl.[Br-] → FCBr.[Cl-]: 19.1 ± 0.3
CSCCl.[Br-] → CSCBr.[Cl-]: 20.0 ± 0.3
CC(C)CCl.[Br-] → CC(C)CBr.[Cl-]: 20.4 ± 0.4
ClCCc1ccccc1.[Br-] → BrCCc1ccccc1.[Cl-]: 20.6 ± 0.7
C#CCCCl.[Br-] → C#CCCBr.[Cl-]: 21.1 ± 0.4
CP(C)CCl.[Br-] → CP(C)CBr.[Cl-]: 21.6 ± 0.4
ClCCCl.[Br-] → ClCCBr.[Cl-]: 21.8 ± 0.3
ClCBr.[Br-] → BrCBr.[Cl-]: 22.1 ± 0.3
CC(C)(C)CCl.[Br-] → CC(C)(C)CBr.[Cl-]: 23.8 ± 0.5
CC(=O)NCCl.[Br-] → CC(=O)NCBr.[Cl-]: 26.6 ± 0.5